Isomers, calculated energies in kcal/mol (gas phase, electronic energies; best shapes found; from a machine-learned potential)

C[C@H]1NC[C@@H](O)[C@@H]1Cl < CC(CCl)NCC=O < CC(CCl)N/C=C/O
0, 9 ± 1, 17 ± 1

O=C(C=S)N=C=CCS < O=C(C=S)NC#CCS < O/C(C=S)=N/C#CCS < O=C(C=S)[NH+]=C=CC[S-] < SCC#C/N=C1/OC1S
0, 2 ± 1, 11 ± 1, 34 ± 2, 38 ± 1